Computed reactions and barriers (electronic energies, gas phase; products apart; ±0.6 kcal/mol)

N#CCC1=[C:1](S)[CH:2]1O → N#CC/C([C:1]S)=[CH:2]/O (ring opening): broken C1–C2; barrier 26.3 kcal/mol; energy change 2.2 kcal/mol

N#CC[C:1]1=C(S)[CH:2]1[OH:3] → N#CC/[CH:1]=C(\S)[CH:2]=[O:3] (rearrangement): broken C1–C2, O3–H4; formed C1–H4; barrier 34.3 kcal/mol; energy change -39.0 kcal/mol

N#CCC1=C([SH:1])[CH:2]1[OH:3] → N#CCC1=[CH:2]C1=[S:1].[OH2:3] (loss of water): broken S1–H4, C2–O3; formed O3–H4; barrier 38.8 kcal/mol; energy change 6.6 kcal/mol

N#CCC1=[C:1]([SH:2])[CH:3]1O → N#CC/C([CH:1]=[S:2])=[CH:3]\O (rearrangement): broken C1–C3, S2–H4; formed C1–H4; barrier 53.0 kcal/mol; energy change -37.0 kcal/mol

N#CCC1=[C:1]([SH:2])[CH:3]1O → N#CCC(=[C:1]=[S:2])[CH2:3]O (rearrangement): broken C1–C3, S2–H4; formed C3–H4; barrier 53.0 kcal/mol; energy change -21.7 kcal/mol

N#C[CH2:1]C1=C(S)[CH:2]1[OH:3] → N#C/[CH:1]=C1C(S)=[CH:2]/1.[OH2:3] (loss of water): broken C1–H4, C2–O3; formed O3–H4; barrier 58.7 kcal/mol; energy change 13.1 kcal/mol